Loss of hydrogen: 12 computed examples (gas phase, electronic energies; products apart; closed-shell steps only)

(barrier, reaction energy; kcal/mol)
O=C(O)CN[SiH3] | O=C1CN[SiH2]O1.[H][H] | 41 ± 1 | -8 ± 1
OC/C(=C\S)N(S)CO | O/C=C(/C=S)N(S)CO.[H][H] | 48 ± 1 | 27 ± 1
COC(C)C#CNS | COC(C)=C=C=NS.[H][H] | 80 ± 1 | 20 ± 1
N=C([SiH3])CO | OCC1=N[SiH2]1.[H][H] | 81 ± 1 | 36 ± 1
O=CNCC(=O)O | O=C=NCC(=O)O.[H][H] | 88 ± 1 | 27 ± 1
C[C@@H](O)[C@H](O)[SiH](N)N | CC(O)C(=O)[SiH](N)N.[H][H] | 92 ± 1 | 25 ± 1
OB(O)/C=C/[SiH3] | OB(O)C1=C[SiH2]1.[H][H] | 95 ± 1 | 45 ± 1
CC/C([SiH3])=C\N | CCC1=C(N)[SiH2]1.[H][H] | 95 ± 1 | 46 ± 1
OCOC=S | O=COC=S.[H][H] | 96 ± 1 | 23 ± 1
OB(O)/C=C/[SiH3] | OB(O)C=C=[SiH2].[H][H] | 98 ± 1 | 56 ± 1
CC/C(C)=C(\F)C=N | CCc1c[nH]cc1F.[H][H] | 115 ± 2 | 11 ± 1
CC/C(C)=C(\F)C=N | C/C=C1\CNC=C1F.[H][H] | 117 ± 2 | 30 ± 1